Computed reactions and their energies (gas phase, no zero-point energy; relative to separate molecules; products apart, ions in contact; closed-shell steps only; ±0.8 kcal/mol)

CC(C)(C#N)NN

| product | reaction energy (kcal/mol) | kind |
|---|---|---|
| CC(C)=C=N.N=N | 44.8 |  |
| CC1(C)NNC1=N | 13.1 |  |

C=COC.FCc1ccc[nH]1

| product | reaction energy (kcal/mol) | kind |
|---|---|---|
| CO[C@H](C)[C@H]1C=CN=C1CF | -5.9 | addition |
| CO[C@H](C)[C@H]1C=NC(CF)=C1 | -5.7 | addition |
| CO[C@H](C)[C@H]1C=CN/C1=C\F | -0.6 | addition |
| COCCC1C=CN/C1=C\F | 2.2 | addition |
| COCCC1C=NC(CF)=C1 | -3.8 | addition |
| COCCC1C=CN=C1CF | -4.3 | addition |

C[C@]1(F)O[C@@H]1Br.N=CCSCO

| product | reaction energy (kcal/mol) | kind |
|---|---|---|
| CC(F)(C=O)/[NH+]=C\CSCO.[Br-] | -19.0 |  |